Calculated barriers (electronic energies, gas phase; relative to separate molecules; closed-shell steps only; from a machine-learned potential)

reaction, barrier (kJ/mol)
C=C(C=S)OCC>>CCOC1=CSC1  146 ± 2
C=C(C=S)OCC>>C=C.CC(=O)C=S  207 ± 2
C=C(C=S)OCC>>C/C=[O+]/C(C)=C/[S-]  217 ± 2
C=C(C=S)OCC>>C=C=CS.CC=O  249 ± 2
C=C(C=S)OCC>>S/C=C1\CCCO1  325 ± 2
C=CC(F)NCCC>>C=C/C=N/CCC.F  166 ± 2
C=CC(F)NCCC>>CCCN1[C@@H](C)[C@H]1F  304 ± 3
C=CC(F)NCCC>>CC/C=N/C(F)CC  312 ± 2
C=CC(F)NCCC>>C=CC.C=CC(N)F  345 ± 2
C=CC(F)NCCC>>FC1CCCCCN1  411 ± 2
C=C[C@H]1C[C@]1(C)Cl>>C/C=C\C=C(/C)Cl  249 ± 9
C[C@]12OC[C@H](S1)[C@H]2N>>C=C1OC[C@H](S)[C@H]1N  174 ± 3
C[C@]12OC[C@H](S1)[C@H]2N>>C[C@@]1(S)OC=C[C@H]1N  246 ± 9
C[C@]12OC[C@H](S1)[C@H]2N>>C=C1S[C@@H](CO)[C@H]1N  266 ± 2
C[C@]12OC[C@H](S1)[C@H]2N>>CC1(CN)OC[C]S1  285 ± 2
C[C@]12OC[C@H](S1)[C@H]2N>>CC1(C=N)OCCS1  381 ± 2
C=COC(C=S)C(=C)O>>C=C(O)/C=C\SCC=O  96 ± 3
C=COC(C=S)C(=C)O>>C=CO[C@H]1C(=O)C[C@H]1S  154 ± 3
C=COC(C=S)C(=C)O>>C/C(O)=C/C=S.C=C=O  180 ± 3
C=COC(C=S)C(=C)O>>C[C@H]1CC(=O)[C@@H](C=S)O1  187 ± 3
C=CC/C=[NH+]/[BH-](C)C>>C=CCCNB(C)C  104 ± 2
C=CC/C=[NH+]/[BH-](C)C>>C#[N+][BH-](C)C.C=CC  219 ± 2
C=CC/C=[NH+]/[BH-](C)C>>C[BH-](C)[NH+]1CC2CC21  313 ± 2
C=CC/C=[NH+]/[BH-](C)C>>C#C.C=C[NH2+][BH-](C)C  313 ± 2
C=CC/C=[NH+]/[BH-](C)C>>C[BH-](C)[N+]1=CCCC1  349 ± 2
O=C(Cl)N=C1CC1>>C=C1COC(Cl)=N1  122 ± 2
O=C(Cl)N=C1CC1>>Cl.O=C=NC1=CC1  176 ± 2
O=C(Cl)N=C1CC1>>C=C1CN1C(=O)Cl  185 ± 9
O=C(Cl)N=C1CC1>>O/C(Cl)=N\C1=CC1  190 ± 2
CC/N=N/CN(C)CC>>C=[N+](CC)C[N-]NCC  166 ± 3
CC/N=N/CN(C)CC>>C=N/N=C\C.CCNC  288 ± 3
C=NN=C1CC1.OC1(Br)CC1>>C=NNC1(Br)CC1.O=C1CC1  51 ± 3
CCC1(S)COP(O)C1>>CCC(S)(CO)CP=O  165 ± 3
CCC1(S)COP(O)C1>>CCC(C)(S)COP=O  257 ± 3
CCC1(S)COP(O)C1>>CCC1=CP(O)OC1.S  270 ± 3
CCC1(S)COP(O)C1>>CCC(S)(C=O)CPO  300 ± 3
CCC1(S)COP(O)C1>>CCC(=S)COP(C)O  309 ± 3
CCC1(S)COP(O)C1>>CC.OP1CC(=S)CO1  325 ± 3
CCC1(S)COP(O)C1>>CCC(S)(/C=P/O)CO  338 ± 3
CC(C)/C=C/C=C=N>>CC(C)C/C=C\C#N  169 ± 2
CC(C)/C=C/C=C=N>>CC(C)/C=C/C1C=N1  263 ± 2
CC(C)/C=C/C=C=N>>CC(C)=CC1C=C1N  288 ± 2
CC(C)/C=C/C=C=N>>C[C@H]1C[C@H]1/C=C\C=N  299 ± 2
CC(C)/C=C/C=C=N>>C[C@H]1C[C@@H]1/C=C\C=N  304 ± 2
CC[C@H]1PN(C)[C@]1(C)O>>CCC(PNC)C(C)=O  168 ± 3
CC[C@H]1PN(C)[C@]1(C)O>>CCC1=[PH]2N(C)C12C.O  231 ± 3
CC[C@H]1PN(C)[C@]1(C)O>>C=N[C@](C)(O)[C@H](P)CC  268 ± 9
CC[C@H]1PN(C)[C@]1(C)O>>CCCPN(C)C(C)=O  339 ± 3